Calculated reactions, lowest barriers found (gas phase, electronic energies; reactants and products apart; closed-shell steps only; from a machine-learned potential)

reaction, barrier, reaction energy (kcal/mol)
C=C(N)SNNP >> CC(N)=S.N=NP  25.1 ± 0.5  -3.4 ± 0.5
C=C(N)SNNP >> NC(=S)CNNP  35.8 ± 2.1  -23.4 ± 0.5
C=C(N)SNNP >> C=C(N)SN.N=P  45.9 ± 0.5  -2.2 ± 0.5
C=C(N)SNNP >> CC(=N)SNNP  60.3 ± 0.5  -10.2 ± 0.5
C=C(N)SNNP >> C=C=N.PNNS  71.0 ± 0.6  30.6 ± 0.5
CCN([SiH2]O)[C@@H]1CS[C@H]1C >> C/C=C\N(CC)[SiH2]O.C=S  63.9 ± 2.1  29.3 ± 0.7
C1[C@@H]2N[C@@H]12.C=CSC(=O)Cl >> C=CS[C@]([O-])(Cl)[NH+]1[C@H]2C[C@@H]21  6.8 ± 0.7  6.6 ± 0.8
C1[C@@H]2N[C@@H]12.C=CSC(=O)Cl >> O=C(Cl)SCCN1[C@H]2C[C@@H]21  34.4 ± 0.7  -24.4 ± 0.7